Isomers, calculated energies in eV (gas phase, no zero-point energy; best shapes found; from a machine-learned potential)

isomer,energy
C=C1C[C@H](O)C[C@@]1(C)C#CCl,0.00
C=C1C[C@H](O)C[C@]12C(C)=C2Cl,0.24 ± 0.03
C=C(C)C(C)(C#CCl)CC=O,0.33 ± 0.03

isomer,energy
CP(F)C(C)(C)Cl,0.00
CC(Cl)CP(C)F,0.03 ± 0.02
CC(CCl)P(C)F,0.12 ± 0.02
CCC(Cl)P(C)F,0.12 ± 0.02

isomer,energy
C[C@H]1CC(=O)[C@H](O)C1,0.00
CC1(C)CC1(O)C=O,1.00 ± 0.01
CC(C)CC(O)=C=O,1.31 ± 0.01

isomer,energy
C/C=C(N)/C(O)=N/C,0.00
CCC(=[NH2+])/C([O-])=N/C,0.44 ± 0.02
C/C=C1\NC1(O)NC,1.64 ± 0.02

isomer,energy
C/[O+]=C1/CCCOCO1,0.00
COC(=O)C(C)/C=[O+]/C,0.55 ± 0.02
C=C/C(OCOC)=[O+]/C,0.90 ± 0.02
C/C=C(/OC)O/C=[O+]\C,1.25 ± 0.02
C=C/C(COCO)=[O+]/C,1.35 ± 0.02
COC[O+]1CC=C1OC,2.87 ± 0.02

isomer,energy
C=C=C1[C@H](C)CCN[C@@]1(C)S,0.00
C=C[C@]12[C@H](C)CCN1[C@@]2(C)S,0.18 ± 0.03
C=C=C1[C@H](C)CC[NH2+][C@@]1(C)[S-],0.73 ± 0.03
C=C=C(C(C)C)C(C)(S)N=C,0.97 ± 0.03

isomer,energy
CC1CCN(CO)C1=O,0.00
CC1=C(O)N(CO)CC1,1.21 ± 0.03
C=CC(C)/C(O)=N/CO,1.33 ± 0.03
C[C@H]1CCN2CO[C@]12O,1.38 ± 0.03
CC(C=O)C/C=N/CO,1.50 ± 0.03
CC1=C([O-])[NH+](CO)CC1,1.59 ± 0.03
C[C@H]1[C@@H]2CN(CO)[C@]12O,2.95 ± 0.03

isomer,energy
CN1CCN=C2CNCN21,0.00
C=NCC(=N)NC/C=N\C,0.05 ± 0.03
C=NCC1=NCCN(C)N1,0.44 ± 0.03
C=NCC1=NCC[NH+](C)[N-]1,1.43 ± 0.03

isomer,energy
CC1=NCC(C)(C)C1,0.00
C=C1CC(C)(C)CN1,0.35 ± 0.02
CC12CC[C-](C1)[NH2+]C2,2.72 ± 0.02
C=C1[CH-]C(C)(C)C[NH2+]1,2.80 ± 0.02

isomer,energy
CC1CC(=N)CO1,0.00
CC1=CC(N)CO1,0.07 ± 0.02
C[C@H]1OC=C[C@@H]1N,0.16 ± 0.02
C[C@H]1OC[C@@H]2N[C@H]12,0.70 ± 0.02
C=C[C@H]1N[C@H]1CO,1.24 ± 0.02
CC1[CH-][NH+]=CCO1,1.70 ± 0.02
CO[C@H](C)[C@@H]1C=N1,1.98 ± 0.02